Computed activation energies (electronic energies, gas phase; relative to separate molecules; closed-shell steps only; machine-learned potential)

CS(=O)/C=C(\O)COC(F)(F)F

| product | barrier (kJ/mol) |
|---|---|
| C.O=S=CC(=O)COC(F)(F)F | 223 ± 4 |
| [CH2-][S+](O)/C=C(\O)COC(F)(F)F | 254 ± 4 |
| C[S+](O)/[C-]=C(\O)COC(F)(F)F | 255 ± 4 |

---

C#CC(C)(N)C(=C)O

| product | barrier (kJ/mol) |
|---|---|
| C=C=C(C)N.C=C=O | 202 ± 2 |
| C#CC(C)N.C=C=O | 374 ± 2 |
| C=C(O)C1(C)NC1=C | 381 ± 2 |

---

C1CSCO1.C=NC(C)O

| product | barrier (kJ/mol) |
|---|---|
| CC(O)NC[S+]1[CH-]COC1 | 167 ± 3 |
| C=NC(C)OCCSCO | 284 ± 3 |

---

CC/C(O)=C\F

| product | barrier (kJ/mol) |
|---|---|
| CCC(=O)CF | 236 ± 2 |
| OC1(CF)CC1 | 339 ± 9 |
| CC=C=CF.O | 362 ± 2 |
| CC1C=C1O.F | 413 ± 2 |
| F.OC1=CCC1 | 430 ± 2 |
| CC/C(F)=C\O | 437 ± 2 |

---

COc1ccc(C/C(O)=C/SC)cc1

| product | barrier (kJ/mol) |
|---|---|
| C=C(O)Cc1ccc(OC)cc1.C=S | 343 ± 9 |

---

CP(C)/C=C(/O)CC(N)=O

| product | barrier (kJ/mol) |
|---|---|
| CP(C)[C@@H]1C(=O)C[C@@]1(N)O | 199 ± 3 |
| CP(C)/C=C(/O)CC(=N)O | 211 ± 3 |
| C=C(O)CP(C)C.N=C=O | 213 ± 3 |
| CP(C)CC(=O)CC(N)=O | 252 ± 3 |
| CP(C)/C=C(O)\C=C(\N)O | 286 ± 3 |
| C/C(O)=C\P(C)C.N=C=O | 367 ± 3 |

---

COCC(O)(CBr)COC

| product | barrier (kJ/mol) |
|---|---|
| COCC(Br)(CO)COC | 225 ± 3 |
| COCC(=CBr)COC.O | 311 ± 3 |
| CO/C=C(\CBr)COC.O | 315 ± 3 |
| CBr.COCC(=O)COC | 385 ± 3 |
| COC.COCC(=O)CBr | 394 ± 3 |

---

CC(F)(Br)N=O.CC1CC(=S)C1

| product | barrier (kJ/mol) |
|---|---|
| C[C@@H]1C=C(SON[C@](C)(F)Br)C1 | 102 ± 4 |

---

C=C1CB1C.CC1CCSO1

| product | barrier (kJ/mol) |
|---|---|
| C=CB(C)CCC1CCSO1 | 236 ± 3 |

---

C#C[C@@]1(O)O[C@H]1C

| product | barrier (kJ/mol) |
|---|---|
| C#CC(=O)C(C)O | 155 ± 1 |
| C=C=C(O)OC=C | 202 ± 1 |
| CC1OC=C=C1O | 224 ± 1 |
| C#CC(O)(O)C=C | 259 ± 1 |
| C#C.CC1OC1=O | 320 ± 1 |

---

O/C(=C/OC(F)(F)F)CBr

| product | barrier (kJ/mol) |
|---|---|
| O=C(CBr)COC(F)(F)F | 248 ± 3 |
| FC(F)F.O=C/C(O)=C/Br | 307 ± 9 |
| O/C(=C/F)CBr.O=C(F)F | 341 ± 3 |
| CBr.O=C=COC(F)(F)F | 407 ± 3 |

---

C=N[C@@H]1N[C@@H]1CN

| product | barrier (kJ/mol) |
|---|---|
| C1NC[C@H]2N[C@H]2N1 | 210 ± 2 |
| C/N=C/N/C=C\N | 220 ± 2 |
| C=NC(N)/C=C/N | 288 ± 2 |
| C/N=C\N=C\CN | 298 ± 2 |